Calculated reactions, lowest barriers found (gas phase, no zero-point energy; reactants and products apart; from a machine-learned potential)

# O=NC#CCF.S=CCC1=CC1

| product | barrier (kJ/mol) | reaction energy (kJ/mol) | kind |
|---|---|---|---|
| N#C/C(=C\CC(=O)CC=S)CF | 40 ± 4 | -648 ± 4 |  |
| O=NC(=C=CF)C(S)CC1=CC1 | 76 ± 4 | -141 ± 4 | addition |

# CS[C@@H](C(=O)Cl)[C@H](C)C#N

| product | barrier (kJ/mol) | reaction energy (kJ/mol) | kind |
|---|---|---|---|
| CSC(=C=O)C(C)C#N.Cl | 195 ± 3 | 103 ± 3 | loss of hydrogen chloride |
| C/C(C#N)=C\C(=O)Cl.CS | 293 ± 3 | 87 ± 3 | loss of methanethiol |
| CS/C(=C(\O)Cl)C(C)C#N | 309 ± 3 | 56 ± 3 | [1,3] hydrogen shift |
| CS/C(=C(/O)Cl)C(C)C#N | 318 ± 3 | 63 ± 3 | [1,3] hydrogen shift |
| CSC(C(=O)Cl)C(C)=C=N | 382 ± 3 | 100 ± 3 |  |
| C[C@@H]1C(=N)CS[C@H]1C(=O)Cl | 385 ± 3 | -17 ± 3 |  |
| CS[C@@H](C#N)[C@H](C)C(=O)Cl | 415 ± 4 | -3 ± 3 |  |

# NCOC[C@@H]1C[C@H]1C(O)=S

| product | barrier (kJ/mol) | reaction energy (kJ/mol) | kind |
|---|---|---|---|
| NCOC[C@@H]1C[C@H]1C(=O)S | 136 ± 3 | -8 ± 3 | [1,3] hydrogen shift |
| C=N.OC[C@@H]1C[C@H]1C(O)=S | 242 ± 3 | 83 ± 3 |  |
| C=C(/C=C(/O)S)COCN | 271 ± 9 | 47 ± 3 |  |

# C1=CC2(CO2)O1.C=CC(P)CC

| product | barrier (kJ/mol) | reaction energy (kJ/mol) | kind |
|---|---|---|---|
| CC[C@@H](P)[C@H]1C[C@H](/C=C2\CO2)O1 | 212 ± 4 | -98 ± 4 |  |

# CS[C@@]1(C)C[C@H](C)N1

| product | barrier (kJ/mol) | reaction energy (kJ/mol) | kind |
|---|---|---|---|
| CC1=NC(C)C1.CS | 193 ± 2 | 72 ± 2 | loss of methanethiol |
| C=C1CC(C)N1.CS | 201 ± 3 | 97 ± 2 | loss of methanethiol |
| CC1=CC(C)N1.CS | 213 ± 2 | 115 ± 2 | loss of methanethiol |
| C=C(C)SC.CC=N | 259 ± 9 | 52 ± 2 | retro-[2+2] cycloaddition |
| CNC(C)CC(C)=S | 299 ± 2 | -9 ± 2 |  |
| C.CSC1(C)CC=N1 | 383 ± 9 | 79 ± 2 | loss of methane |

# C=C/C(N)=C/CC

| product | barrier (kJ/mol) | reaction energy (kJ/mol) | kind |
|---|---|---|---|
| CCC1CC=C1N | 180 ± 2 | 34 ± 2 | ring closure (ring of 4) |
| C=CC(=N)CCC | 284 ± 2 | -7 ± 2 | [1,3] hydrogen shift |
| C/C=C/C(N)=C\C | 290 ± 2 | -4 ± 2 | [1,5] hydrogen shift |
| C.C=CC(=N)C=C | 292 ± 2 | 83 ± 2 | loss of methane |
| C/C=C(/N)C1CC1 | 318 ± 2 | 41 ± 2 |  |